Calculated start, saddle point and product (electronic energies, gas phase; ±2 kJ/mol)

CC=C=C(C)C(N)O → CC=C=C(C)C=O.N (loss of ammonia)

Start (Å)
C 2.97 -0.41 0.16
C 1.67 -1.08 -0.18
C 0.53 -0.45 -0.35
C -0.59 0.19 -0.50
C -1.05 0.74 -1.82
C -1.52 0.46 0.67
N -1.14 -0.28 1.85
O -2.86 0.14 0.34
H 3.39 -0.81 1.08
H 3.71 -0.58 -0.63
H 2.84 0.67 0.27
H 1.68 -2.16 -0.29
H -0.29 0.57 -2.59
H -1.23 1.82 -1.75
H -1.98 0.28 -2.13
H -1.54 1.55 0.83
H -1.44 0.18 2.69
H -0.14 -0.43 1.88
H -2.94 -0.80 0.50

Saddle point (Å), 165 kJ/mol above the start
C 2.93 -0.31 0.31
C 1.66 -0.98 -0.14
C 0.54 -0.34 -0.40
C -0.59 0.28 -0.61
C -1.00 0.85 -1.94
C -1.64 0.45 0.48
N -1.32 -0.44 1.69
O -2.85 -0.08 0.19
H 3.27 -0.73 1.26
H 3.73 -0.48 -0.41
H 2.79 0.76 0.43
H 1.69 -2.05 -0.29
H -0.25 0.66 -2.70
H -1.16 1.92 -1.86
H -1.95 0.39 -2.23
H -1.64 1.50 0.82
H -1.33 0.04 2.58
H -0.48 -1.01 1.58
H -2.36 -0.83 1.28

Product (Å), 12 kJ/mol from the start
C 2.48 -0.05 0.36
C 1.31 -0.78 -0.24
C 0.24 -0.18 -0.70
C -0.84 0.41 -1.14
C -1.03 0.89 -2.56
C -1.96 0.63 -0.19
N -0.67 -0.91 2.83
O -2.99 1.17 -0.53
H 2.65 -0.38 1.39
H 3.39 -0.26 -0.20
H 2.32 1.02 0.37
H 1.37 -1.86 -0.31
H -0.14 0.68 -3.15
H -1.23 1.96 -2.57
H -1.89 0.40 -3.00
H -1.79 0.28 0.84
H -0.22 -0.56 3.66
H 0.04 -1.01 2.12
H -1.00 -1.84 3.05

Bond lengths, start to saddle to product (Å; atoms in order): C6–N7 1.44, 1.53, 3.63; O8–H19 0.96, 1.41, 5.08; N7–H19 2.30, 1.18, 1.01


C/C=C1\CN1SC(C)=O → C=C/C(C)=N\SC(C)=O

Start (Å)
C 2.98 0.84 -1.63
C 1.66 0.16 -1.48
C 0.84 0.37 -0.46
C 0.53 0.90 0.85
N -0.39 -0.01 0.08
S -0.48 -1.66 0.59
C -2.19 -1.79 1.07
C -3.06 -0.58 0.95
O -2.56 -2.87 1.47
H 3.79 0.12 -1.67
H 3.01 1.42 -2.55
H 3.16 1.52 -0.80
H 1.34 -0.55 -2.24
H 1.03 0.47 1.71
H 0.14 1.90 0.98
H -4.07 -0.87 1.22
H -3.02 -0.18 -0.06
H -2.70 0.20 1.62

Saddle point (Å), 183 kJ/mol above the start
C 2.76 0.74 -1.29
C 1.59 -0.09 -1.17
C 0.77 0.32 -0.11
C 1.25 1.57 0.55
N -0.36 -0.18 0.35
S -0.59 -1.81 0.06
C -2.32 -2.01 0.47
C -3.09 -0.80 0.89
O -2.78 -3.12 0.37
H 3.60 0.51 -0.63
H 3.11 0.97 -2.30
H 2.34 1.67 -0.53
H 1.27 -0.82 -1.90
H 1.60 1.48 1.57
H 0.70 2.48 0.35
H -4.09 -1.12 1.19
H -3.16 -0.10 0.06
H -2.58 -0.28 1.70

Product (Å), -138 kJ/mol from the start
C 3.07 0.16 -1.17
C 1.84 -0.33 -0.96
C 0.82 0.35 -0.15
C 1.16 1.66 0.50
N -0.37 -0.10 0.05
S -0.85 -1.56 -0.65
C -2.51 -1.71 -0.00
C -3.03 -0.64 0.91
O -3.13 -2.68 -0.34
H 3.39 1.10 -0.76
H 3.78 -0.39 -1.77
H 1.43 2.40 -0.25
H 1.57 -1.28 -1.39
H 2.00 1.54 1.18
H 0.30 2.01 1.06
H -4.04 -0.91 1.20
H -3.01 0.33 0.41
H -2.39 -0.55 1.79

Bond lengths, start to saddle to product (Å; atoms in order): C1–H12 1.09, 1.27, 2.92; C4–N5 1.51, 2.39, 2.37; C4–H12 3.17, 1.54, 1.09


OC/C=C\Br → Br.C1=COC1 (loss of hydrogen bromide)

Start (Å)
O -0.37 -1.96 -0.34
C -0.72 -0.59 -0.47
C -0.16 0.22 0.65
C 0.62 1.30 0.55
Br 1.16 2.07 -1.09
H 0.59 -2.02 -0.38
H -1.81 -0.57 -0.43
H -0.41 -0.19 -1.43
H -0.39 -0.12 1.66
H 1.01 1.83 1.40

Saddle point (Å), 296 kJ/mol above the start
O 0.42 -1.09 -0.26
C -0.96 -0.54 -0.29
C -0.69 0.47 0.76
C 0.64 0.51 0.73
Br 1.91 1.15 -1.21
H 0.89 -0.80 -1.07
H -1.67 -1.32 -0.05
H -1.14 -0.14 -1.29
H -1.35 0.99 1.44
H 1.46 0.75 1.38

Product (Å), 114 kJ/mol from the start
O 0.50 -0.75 0.01
C -0.93 -0.45 -0.25
C -0.92 0.37 1.02
C 0.36 0.04 1.16
Br 2.01 0.85 -2.42
H 1.47 0.07 -1.34
H -1.50 -1.37 -0.24
H -1.03 0.09 -1.19
H -1.64 0.95 1.56
H 1.20 0.20 1.82

Bond lengths, start to saddle to product (Å; atoms in order): O1–H6 0.96, 0.98, 1.86; C4–Br5 1.89, 2.41, 4.02; O1–C4 3.52, 1.89, 1.40; Br5–H6 4.19, 2.20, 1.44